Computed reactant, transition state and product (gas phase, electronic energies; machine-learned potential, ±0.4 kcal/mol)

CN(C)C1C[SiH2]1 → C[NH+](C)C1C[SiH-]1 ([1,3] hydrogen shift)

Reactant (Å):
C -0.3 0.8 -1.6
N -0.6 0.1 -0.4
C -1.3 -1.1 -0.5
C 0.7 -0.2 0.3
C 0.6 -0.4 1.8
Si 1.4 1.2 1.4
H 0.2 1.7 -1.5
H 0.2 0.2 -2.3
H -1.3 1.0 -2.1
H -2.3 -0.9 -1.0
H -1.5 -1.6 0.4
H -0.8 -1.8 -1.2
H 1.3 -0.8 -0.2
H -0.5 -0.3 2.2
H 1.1 -1.2 2.2
H 2.9 1.3 1.5
H 0.7 2.4 1.5

Transition state (Å), 44.1 kcal/mol above it:
C -0.1 0.8 -1.6
N -0.4 0.2 -0.3
C -1.5 -0.6 -0.3
C 0.9 -0.3 0.3
C 0.7 -0.7 1.7
Si 1.3 1.1 1.4
H 0.7 1.6 -1.5
H 0.2 0.1 -2.3
H -1.0 1.3 -2.0
H -2.4 -0.0 -0.6
H -1.7 -1.0 0.7
H -1.4 -1.4 -1.0
H 1.4 -1.0 -0.4
H -0.2 -0.9 2.1
H 1.5 -1.3 2.1
H 2.7 1.3 1.9
H -0.2 1.3 0.5

Product (Å), at 28.3 kcal/mol:
C -0.2 0.9 -1.6
N -0.4 0.3 -0.3
C -1.4 -0.8 -0.4
C 0.9 -0.1 0.4
C 0.7 -0.4 1.9
Si 1.6 1.3 1.5
H 0.5 1.8 -1.4
H 0.3 0.2 -2.2
H -1.1 1.3 -2.0
H -2.3 -0.5 -0.8
H -1.5 -1.3 0.6
H -0.9 -1.6 -1.1
H 1.4 -0.8 -0.2
H -0.3 -0.4 2.3
H 1.2 -1.3 2.2
H 3.0 0.8 1.5
H -0.8 1.0 0.4

Changing bonds at start, saddle and product (Å; atoms numbered as listed): Si6–H17 1.47, 1.75, 2.71; N2–H17 3.24, 1.37, 1.02